Calculated start, saddle point and product (gas phase, electronic energies; ±3 kJ/mol)

C/C=C\C(C)(C=N)CC#N → C=C[C@H]1[C@@H](N)[C@]1(C)CC#N

Reactant (Å):
C 1.908 1.342 1.193
C 1.859 -0.109 0.832
C 0.862 -0.787 0.256
C -0.488 -0.243 -0.174
C -0.362 0.619 -1.426
C -1.149 0.494 0.980
N -1.738 1.619 0.967
C -1.434 -1.435 -0.457
C -0.936 -2.304 -1.523
N -0.522 -2.974 -2.368
H 0.989 1.872 0.969
H 2.725 1.829 0.658
H 2.114 1.459 2.257
H 2.758 -0.672 1.057
H 1.032 -1.838 0.047
H 0.252 1.496 -1.230
H 0.110 0.050 -2.224
H -1.341 0.948 -1.781
H -1.125 -0.047 1.927
H -1.699 2.042 0.039
H -1.560 -2.035 0.445
H -2.417 -1.061 -0.746

Transition state (Å), 164 kJ/mol above it:
C 1.763 1.449 1.057
C 1.666 0.049 1.034
C 0.678 -0.732 0.456
C -0.526 -0.316 -0.337
C -0.350 0.636 -1.502
C -0.990 0.266 0.965
N -0.785 1.537 1.323
C -1.362 -1.529 -0.740
C -0.687 -2.352 -1.745
N -0.138 -2.983 -2.542
H 0.412 1.652 1.616
H 1.537 2.033 0.176
H 2.551 1.872 1.667
H 2.300 -0.488 1.731
H 0.663 -1.770 0.768
H 0.302 1.471 -1.266
H 0.101 0.104 -2.340
H -1.317 1.029 -1.820
H -1.344 -0.429 1.716
H -0.748 2.121 0.492
H -1.567 -2.151 0.132
H -2.321 -1.202 -1.144

Product (Å), at +52 kJ/mol:
C 2.129 1.325 0.734
C 1.736 0.063 0.944
C 0.407 -0.564 0.803
C -0.583 -0.318 -0.320
C -0.279 0.642 -1.438
C -0.917 0.164 1.063
N -0.969 1.549 1.410
C -1.348 -1.546 -0.774
C -0.578 -2.343 -1.733
N 0.049 -2.954 -2.489
H -0.153 1.837 1.931
H 1.476 2.109 0.385
H 3.159 1.596 0.913
H 2.497 -0.625 1.294
H 0.403 -1.588 1.153
H 0.224 1.541 -1.095
H 0.368 0.167 -2.174
H -1.203 0.938 -1.937
H -1.643 -0.443 1.592
H -1.062 2.150 0.606
H -1.592 -2.181 0.077
H -2.288 -1.254 -1.247

Changing bonds at start, saddle and product (Å; atoms numbered as listed): C1–H11 1.08, 1.48, 2.63; C3–C6 2.49, 2.01, 1.53; N7–H11 2.74, 1.24, 1.01


C[C@H]1CCC[C@@](C)(N)O1 → CC(=N)CCCC(C)O

Reactant (Å):
C 0.755 1.461 -1.917
C 0.520 0.065 -1.369
C 1.635 -0.422 -0.448
C 1.094 -1.553 0.410
C 0.025 -1.002 1.349
C -0.873 0.048 0.659
C -2.341 -0.210 0.931
N -0.549 1.365 1.172
O -0.771 -0.058 -0.767
H 1.661 1.473 -2.525
H 0.876 2.190 -1.117
H -0.084 1.765 -2.540
H 0.471 -0.627 -2.215
H 1.999 0.388 0.191
H 2.480 -0.742 -1.057
H 0.661 -2.313 -0.243
H 1.887 -2.034 0.983
H -0.595 -1.814 1.727
H 0.495 -0.532 2.215
H -2.635 -1.167 0.506
H -2.946 0.573 0.474
H -2.521 -0.214 2.004
H 0.438 1.560 1.091
H -1.046 2.068 0.640

Transition state (Å), 211 kJ/mol above it:
C 0.951 1.575 -2.128
C 0.455 0.313 -1.446
C 1.511 -0.275 -0.507
C 0.947 -1.403 0.353
C 0.160 -0.902 1.572
C -0.975 0.004 1.198
C -2.310 -0.611 0.949
N -0.931 1.326 1.432
O -0.741 0.559 -0.760
H 1.856 1.380 -2.704
H 1.174 2.338 -1.380
H 0.187 1.965 -2.797
H 0.256 -0.444 -2.219
H 1.919 0.513 0.136
H 2.339 -0.652 -1.111
H 0.304 -2.038 -0.260
H 1.756 -2.032 0.726
H -0.233 -1.757 2.125
H 0.840 -0.358 2.231
H -2.223 -1.518 0.358
H -2.963 0.097 0.450
H -2.739 -0.864 1.923
H -0.015 1.589 1.781
H -0.890 1.459 0.228

Product (Å), at +28 kJ/mol:
C 1.073 1.453 -2.398
C 0.481 0.252 -1.684
C 1.318 -0.149 -0.474
C 0.737 -1.322 0.329
C 0.221 -0.924 1.721
C -0.917 0.058 1.642
C -2.276 -0.506 1.362
N -0.782 1.325 1.756
O -0.877 0.485 -1.334
H 2.092 1.250 -2.727
H 1.097 2.315 -1.728
H 0.468 1.711 -3.264
H 0.440 -0.593 -2.373
H 1.433 0.730 0.168
H 2.321 -0.395 -0.829
H -0.075 -1.781 -0.237
H 1.497 -2.091 0.467
H -0.107 -1.822 2.249
H 1.040 -0.482 2.293
H -2.249 -1.146 0.481
H -2.988 0.297 1.201
H -2.600 -1.113 2.208
H 0.189 1.554 1.971
H -0.903 1.163 -0.649

Bond lengths, start to saddle to product (Å; atoms in order): C6–O9 1.43, 2.05, 3.01; N8–H24 1.01, 1.21, 2.41; O9–H24 2.56, 1.34, 0.96